Calculated relative energies of isomers, kJ/mol (gas phase, no zero-point energy; best shapes found; machine-learned potential)

O[C@H]1CSB2CN[C@@H]1C2  0
OC1CS[B-]12CC=[NH+]C2  19 ± 3
C=[B-]1C[NH+]=CC(O)CS1  113 ± 3
O[C@H]1CS[B-]2=C[C@H]1[NH2+]C2  196 ± 3

CC(C)/C=C/C(C)C=[OH+]  0
CC(C)/C=C/[CH+]CCO  14 ± 2
C[CH+]CC/C=C\CCO  83 ± 2

C=C1C=C(F)C(=S)C1(N)F  0
N/C(F)=C1\CC1C(F)=C=S  226 ± 3
NC(F)(SC#CF)C1=CC1  406 ± 3

COC[C@](N)(S)[C@@H](C)Cl  0
COC[C@]([NH3+])([S-])[C@@H](C)Cl  65 ± 3
CO[CH-][C@]([NH3+])(S)[C@@H](C)Cl  270 ± 3

N=C1OBNC1=C=O  0
O=C=CC1=NNBO1  11 ± 2
O=C=C=C1NNBO1  122 ± 2
O=C=C=C=NNBO  162 ± 2

C=NCN=C=O  0
C=NCOC#N  103 ± 2
N#CON1CC1  290 ± 2

C=C1CCC(Cl)=C1S  0
C=C(C)C(=S)C(=C)Cl  84 ± 2
SC1=C(Cl)CC12CC2  150 ± 2
C=C(Cl)C(S)=C1CC1  165 ± 2
C/C(Cl)=C(\S)C1=CC1  215 ± 2

C=NC(Cl)C(=O)O  0
C=NC(O)C(=O)Cl  40 ± 2
C=N/C(O)=C(\O)Cl  84 ± 2
C=N[C@H]1O[C@]1(O)Cl  144 ± 2

C/C(=C\O)C(=N)CCl  0
C/C(C=O)=C(/C)NCl  81 ± 2
CC(=N/Cl)/C(C)=C/O  88 ± 2
C=C(NCl)C(C)C=O  112 ± 2
C=C(NCl)/C(C)=C/O  126 ± 2
CC1=C(NCl)CC1O  162 ± 2

CC(=O)Nc1ccc(N)cc1  0
CC(=O)NC1=CCC(=N)C=C1  111 ± 3
CC(=O)/N=C1\C=CC(N)=CC1  138 ± 3